Calculated reactions (gas phase, no zero-point energy; closed-shell steps only)

C1=CC[C@H]([C@H:1]2[CH2:2][O:3]2)CC1 → C1=CCC([C:1]([CH3:2])=[O:3])CC1 (rearrangement): broken C1–H4, C2–O3; formed C2–H4; activation energy 62.7 ± 2.0 kcal/mol

C1=CC[C@H:1]([C@H:2]2C[O:3]2)CC1 → C1=CC/[C:1](=[CH:2]\C[OH:3])CC1 (rearrangement): broken C1–H4, C2–O3; formed O3–H4; activation energy 63.8 ± 0.4 kcal/mol

C1=[CH:1]C[C@H:2]([C@H]2CO2)[CH2:3][CH2:4]1 → C([CH2:1]C[C:2](C1CO1)=[CH2:3])=[CH2:4] (rearrangement): broken C2–H5, C3–C4; formed C1–H5; activation energy 89.7 ± 0.4 kcal/mol

---

C[C@@H]1OC[C@]1([C@@H](C)C[OH:1])[CH:2]=[O:3] → C[C@@H]1OC[C@@]12[C@@H](C)C[O:1][C@H:2]2[OH:3] (rearrangement): broken O1–H4; formed O1–C2, O3–H4; activation energy 39.8 ± 0.5 kcal/mol

C[C@@H](CO)[C@:1]1(C=[O:2])CO[C@H:3]1[CH3:4] → CC(CO)/[C:1](=C/[OH:2])CO[CH:3]=[CH2:4] (rearrangement): broken C1–C3, C4–H5; formed O2–H5; activation energy 48.2 ± 0.5 kcal/mol

C[C@@H](CO)[C@:1]1(C=O)[CH2:2][O:3][C@H:4]1C → CC(CO)[C:1](C=O)=[CH2:2].C[CH:4]=[O:3] (retro-[2+2] cycloaddition): broken C1–C4, C2–O3; activation energy 54.3 ± 0.5 kcal/mol

C[C@@H](CO)[C@:1]1(C=O)[CH2:2][O:3][C@H:4]1C → CC(CO)/[C:1](C=O)=[CH:4]/C.[CH2:2]=[O:3] (retro-[2+2] cycloaddition): broken C1–C2, O3–C4; activation energy 63.7 ± 0.5 kcal/mol

C[C@@H]1OC[C@@:3]1(C=[O:4])[C@H:2](CO)[CH3:1] → CC1OC/[C:3]1=C\[OH:4].OC[CH:2]=[CH2:1] (fragmentation): broken C1–H5, C2–C3; formed O4–H5; activation energy 65.9 ± 0.5 kcal/mol

C[C@@H]1OC[C@@]1(C=O)[C@@H:1](C)[CH2:2][OH:3] → C[C@@H]1OC[C@@]1(C=O)[CH2:1]C.[CH2:2]=[O:3] (loss of formaldehyde): broken C1–C2, O3–H4; formed C1–H4; activation energy 98.1 ± 0.4 kcal/mol